Calculated reactions and barriers (gas phase, no zero-point energy; relative to separate molecules; machine-learned potential, ±0.7 kcal/mol)

BrCC[C:1]#[N:2].CC(C=[CH2:4])=[CH2:3]>>CC1=C[CH2:4][N:2]=[C:1](CCBr)[CH2:3]1
formed C1–C3, N2–C4
barrier 30.2 kcal/mol, ΔE = -25.1 kcal/mol

BrCC[C:1]#[N:2].C=CC(=[CH2:3])[CH3:4]>>C=CC([CH2:3][C:1](CCBr)=[NH:2])=[CH2:4]
broken C4–H5; formed C1–C3, N2–H5
barrier 36.0 kcal/mol, ΔE = -6.0 kcal/mol

BrCC[C:1]#[N:2].C=CC(=[CH2:3])[CH3:4]>>C=CC([CH2:3]/[N:2]=[CH:1]/CCBr)=[CH2:4]
broken C4–H5; formed C1–H5, N2–C3
barrier 48.6 kcal/mol, ΔE = 1.7 kcal/mol